Calculated barriers (electronic energies, gas phase; closed-shell steps only; machine-learned potential)

CC1=CC(C)OP1C

| product | barrier (kcal/mol) |
|---|---|
| C.Cc1cc(C)po1 | 61.8 ± 0.6 |
| C=C/C=C(/C)P(C)O | 66.4 ± 0.6 |
| C/P=C(/C)CC(C)=O | 69.6 ± 0.6 |
| C[C@@H]1OP2[C@@H]1C2(C)C | 75.1 ± 2.1 |
| C/P=C(C)\C=C(\C)O | 79.7 ± 0.6 |